Calculated relative energies of isomers, eV (electronic energies, gas phase; best shapes found; ±0.03 eV)

C/C(Cl)=C/NC(=O)CF < CC1=CNC(Cl)(CF)O1 < C[C@]1(Cl)O[C@@]2(CF)N[C@H]21 < C[C@H](Cl)O[C@]1(CF)C=N1
0.00, 0.65, 2.06, 2.29

---

C=C(C#COC)C(=O)S < C=C(C#COC)C(O)=S < COC#CC1=C(O)SC1 < COC1=C=C2CC2(O)S1
0.00, 0.11, 0.57, 2.22